Lowest calculated barriers found (gas phase, no zero-point energy; reactants and products apart; closed-shell steps only; machine-learned potential, ±3 kJ/mol)

reaction, barrier, reaction energy (kJ/mol)
O=C=C=C1CCCSS1 -> O=C=CC(=S)CCC=S | 218 | 12
O=C=C=C1CCCSS1 -> O=C=C1SC1CCC=S | 241 | 103
C=C=C1CCN=NC1=C -> C=C=C1CC=NN=C1C | 263 | -49
C=C=C1CCN=NC1=C -> C=C=C=C.C=C=NN=C | 336 | 239
CBC.CP(C)C[Si](C)(C)Cl -> CB(C)Cl.C[SiH](C)CP(C)C | 77 | 12
CBC.CP(C)C[Si](C)(C)Cl -> C.CBC[Si](C)(Cl)CP(C)C | 145 | -23
CBC.CP(C)C[Si](C)(C)Cl -> C.CBCP(C)C[Si](C)(C)Cl | 154 | -11
CBC.CP(C)C[Si](C)(C)Cl -> CB(C)C[Si](C)(C)Cl.CPC | 193 | -37